Calculated reactions, lowest barriers found (electronic energies, gas phase; reactants and products apart; ±0.6 kcal/mol)

{"reactant": "C=CC(C=C)=NC(C)=O", "reactions_kcal_mol": [{"product": "C=CC1=CCOC(C)=N1", "barrier": 23, "reaction_energy": -5, "type": "ring closure (ring of 6)"}]}

---

{"reactant": "NC1CCCC(CS)=N1", "reactions_kcal_mol": [{"product": "N.SCC1=CCCC=N1", "barrier": 46, "reaction_energy": 18, "type": "loss of ammonia"}, {"product": "N=CCCCC(=N)CS", "barrier": 56, "reaction_energy": 15}, {"product": "NC1CCC/C(=C\\S)N1", "barrier": 63, "reaction_energy": 4, "type": "[1,3] hydrogen shift"}]}

---

{"reactant": "C=C(C#N)CS.N=C=C=NCCl", "reactions_kcal_mol": [{"product": "C=C(CS)C(=N)/C(C#N)=N/CCl", "barrier": 10, "reaction_energy": -48, "type": "addition"}]}